Calculated reactions, lowest barriers found (electronic energies, gas phase; reactants and products apart; closed-shell steps only)

From C=C[C@]1(F)N[C@@]1(C)Cl

| product | barrier (kcal/mol) | reaction energy (kcal/mol) | kind |
|---|---|---|---|
| C=C[C-](F)/[NH+]=C(/C)Cl | 43.3 ± 0.6 | 24.3 ± 0.6 | ring opening |
| C=C(Cl)N/C(F)=C\C | 45.5 ± 0.6 | -6.9 ± 0.6 |  |
| C=CC1(F)N=C1C.Cl | 48.0 ± 0.6 | 16.3 ± 0.6 | loss of hydrogen chloride |
| C=CC1=NC1(C)Cl.F | 60.2 ± 0.6 | 13.3 ± 0.6 | loss of hydrogen fluoride |
| C/C=C(F)\N=C(/C)Cl | 68.9 ± 0.6 | -16.5 ± 0.6 |  |
| C=CC(N)(F)C(=C)Cl | 69.6 ± 0.6 | -12.6 ± 0.6 |  |

From CO[C@]1(N)[C@@H](C)[C@H](N)[C@@]1(N)F

| product | barrier (kcal/mol) | reaction energy (kcal/mol) | kind |
|---|---|---|---|
| CO.C[C@@H]1C(=N)[C@](N)(F)[C@H]1N | 57.1 ± 0.8 | 20.5 ± 0.8 | loss of methanol |
| CC1=C(N)[C@](N)(F)[C@H]1N.CO | 64.4 ± 0.8 | 20.6 ± 0.8 | loss of methanol |
| CO[C@]1(N)C(C)=C[C@@]1(N)F.N | 75.1 ± 0.8 | 22.7 ± 0.8 | loss of ammonia |
| C[C@H](C(N)=O)[C@H](N)[C@@](C)(N)F | 91.9 ± 0.8 | -37.3 ± 0.8 |  |

From CC#CNOC.O=CPF

| product | barrier (kcal/mol) | reaction energy (kcal/mol) | kind |
|---|---|---|---|
| CON=C=C(C)C(O)PF | 10.0 ± 0.7 | -34.3 ± 0.7 | addition |
| CON[C]C(C)(C=O)PF | 31.8 ± 0.7 | -20.9 ± 0.7 |  |

From CC(=O)C[C@H](C)O[C@@H](C)Cl

| product | barrier (kcal/mol) | reaction energy (kcal/mol) | kind |
|---|---|---|---|
| C/C=C/C(C)=O.CC(O)Cl | 65.0 ± 0.7 | 16.6 ± 0.7 |  |
| C/C=C\C(C)=O.CC(O)Cl | 65.4 ± 0.7 | 19.1 ± 0.7 |  |
| CC(=O)Cl.CCCC(C)=O | 93.4 ± 2.1 | 1.4 ± 0.7 |  |

From CCC(=C=S)C(C#N)CC

| product | barrier (kcal/mol) | reaction energy (kcal/mol) | kind |
|---|---|---|---|
| CC[C@]1(C=S)CC[C@H]1C#N | 57.5 ± 2.1 | 2.9 ± 0.7 |  |
| C=C.CCC(C#N)C#CS | 61.1 ± 0.7 | 43.1 ± 0.7 | loss of ethylene |
| C=C.CC/C(C=S)=C/C#N | 62.9 ± 0.7 | 21.0 ± 0.7 | loss of ethylene |
| CCC(=C=S)C1[C]NCC1 | 92.1 ± 0.7 | 38.8 ± 0.7 |  |

From C#CC(C=O)C(C)(C)Cl

| product | barrier (kcal/mol) | reaction energy (kcal/mol) | kind |
|---|---|---|---|
| CC(C)(Cl)c1ccoc1 | 54.6 ± 0.6 | -34.2 ± 0.6 |  |
| C#CC(C=O)C(=C)C.Cl | 54.6 ± 0.6 | 19.5 ± 0.6 | loss of hydrogen chloride |
| CC(C)(Cl)C=C=CC=O | 54.8 ± 0.6 | -6.8 ± 0.6 | [1,3] shift of a group |
| CC(C)(Cl)C1=C=COC1 | 58.3 ± 0.6 | 30.6 ± 0.6 |  |
| C=C(C)Cl.C=C=CC=O | 59.1 ± 0.6 | 19.6 ± 0.6 |  |
| C#C/C=C\O.C=C(C)Cl | 61.1 ± 0.6 | 25.6 ± 0.6 |  |
| C#C/C(=C\O)C(C)(C)Cl | 66.6 ± 0.6 | 0.1 ± 0.6 | [1,3] hydrogen shift |
| CC1(C)/C(=C\Cl)C1C=O | 68.4 ± 2.1 | 1.9 ± 0.6 |  |

From C=CC(CBr)C(C)C

| product | barrier (kcal/mol) | reaction energy (kcal/mol) | kind |
|---|---|---|---|
| Br.C=CC(=C)C(C)C | 55.9 ± 0.6 | 15.9 ± 0.6 | loss of hydrogen bromide |
| C/C=C/CBr.C=CC | 58.1 ± 0.6 | 21.6 ± 0.6 | loss of propene |
| C=C.CC(C)/C=C/Br | 78.9 ± 0.6 | 25.7 ± 0.6 | loss of ethylene |
| C[C@H]1CCC[C@H]1CBr | 108.9 ± 0.6 | -16.9 ± 0.6 |  |
| C#C.CC(C)CCBr | 121.0 ± 0.6 | 37.0 ± 0.6 | loss of acetylene |

From C/C(=C\S)[C@H](C)[C@@]1(Cl)CN1

| product | barrier (kcal/mol) | reaction energy (kcal/mol) | kind |
|---|---|---|---|
| C/C(=C\S)C(C)C1=NC1.Cl | 42.0 ± 0.7 | 22.9 ± 0.7 | loss of hydrogen chloride |
| C/C(=C\S)C(C)C(=N)CCl | 57.2 ± 0.7 | -17.3 ± 0.7 |  |
| C/C=C(\C)CS.ClC1=NC1 | 58.6 ± 0.7 | 35.3 ± 0.7 |  |

From C=C1CC(S)C1.S=C=NCCCl

| product | barrier (kcal/mol) | reaction energy (kcal/mol) | kind |
|---|---|---|---|
| C[C@@]1(C(=S)/N=C\CCl)C[C@@H](S)C1 | 40.2 ± 0.8 | -13.1 ± 0.9 | addition |
| C[C@@]1(C(=S)/N=C\CCl)C[C@H](S)C1 | 40.6 ± 0.8 | -13.8 ± 0.8 | addition |
| C[C@@]1([C@H](Cl)CN=C=S)C[C@@H](S)C1 | 83.8 ± 0.9 | -29.1 ± 0.9 | addition |

From CC1C/C(=N/O)C(=O)O1

| product | barrier (kcal/mol) | reaction energy (kcal/mol) | kind |
|---|---|---|---|
| C[C@H]1CC2=NO[C@]2(O)O1 | 56.5 ± 0.7 | 43.3 ± 0.6 |  |
| C=CC/C(=N/O)C(=O)O | 69.2 ± 0.7 | 11.9 ± 0.6 |  |
| CC(O)CC(=C=O)N=O | 76.4 ± 0.6 | 39.0 ± 0.6 |  |
| CC(=O)C/C(C=O)=N/O | 83.6 ± 0.6 | 16.0 ± 0.6 |  |
| CC(=O)CC(=C=O)NO | 92.8 ± 2.1 | 35.5 ± 0.7 |  |

From COC(=N)NC(C)N

| product | barrier (kcal/mol) | reaction energy (kcal/mol) | kind |
|---|---|---|---|
| COC(=N)[N-]C(C)[NH3+] | 48.1 ± 0.6 | 42.2 ± 0.6 | [1,3] hydrogen shift |
| CO/C(N)=N/C(C)N | 53.6 ± 0.6 | -2.0 ± 0.6 |  |
| CO/C(N)=N\C(C)N | 54.0 ± 0.6 | 5.6 ± 0.6 | [1,3] hydrogen shift |
| CC(N)N=C=N.CO | 59.9 ± 0.6 | 26.1 ± 0.6 | loss of methanol |
| CC(N)NC#N.CO | 68.1 ± 0.6 | 21.9 ± 0.6 | loss of methanol |
| C.COC(=N)/N=C\N | 84.3 ± 0.6 | 9.6 ± 0.6 | loss of methane |

From C/C(C=O)=C/CC1CC1

| product | barrier (kcal/mol) | reaction energy (kcal/mol) | kind |
|---|---|---|---|
| CC(=C/O)/C=C/C1CC1 | 33.8 ± 0.4 | 6.2 ± 0.4 | [1,5] hydrogen shift |
| C/C(=C/O)C1CC12CC2 | 66.6 ± 0.4 | 22.9 ± 0.4 |  |
| CC1=CO[C@H]2CC[C@@H]1C2 | 68.6 ± 2.1 | -24.8 ± 0.4 |  |
| C1=CC1.C=CC(C)C=O | 74.9 ± 0.4 | 55.9 ± 0.4 |  |